Computed reactions and their energies (gas phase, electronic energies; closed-shell steps only; ±0.7 kcal/mol)

product, reaction energy (kcal/mol)

Start: CC[C@H]1CC[C@@]1(CN)NC
CCCCC/C(CN)=N/C	-7
CCC(CC)=C(CN)NC	-4